Calculated reaction path (electronic energies, gas phase; from a machine-learned potential, ±3 kJ/mol)

C=[N+](COC(F)(F)F)[B-](F)(F)F → FCN(COC(F)(F)F)B(F)F ([1,3] shift of a group)

16
reactant, positions in Å
C 0.41 1.80 0.44
N -0.09 0.95 -0.37
C 0.00 -0.48 -0.16
O 0.69 -0.72 1.06
C 0.71 -2.01 1.45
F -0.51 -2.48 1.67
F 1.28 -2.80 0.54
F 1.40 -2.08 2.57
H 0.93 1.48 1.33
H 0.29 2.84 0.19
H 0.55 -0.90 -1.00
H -1.01 -0.87 -0.12
B -0.91 1.38 -1.75
F -2.13 0.80 -1.60
F -0.93 2.74 -1.74
F -0.17 0.83 -2.76

16
transition state, 189 kJ/mol above the reactant
C -0.72 1.47 0.45
N 0.14 0.99 -0.48
C 0.44 -0.42 -0.36
O 1.21 -0.55 0.84
C 1.25 -1.79 1.34
F 0.05 -2.21 1.77
F 1.68 -2.69 0.45
F 2.08 -1.80 2.37
H -0.98 0.86 1.31
H -0.79 2.54 0.57
H 1.03 -0.72 -1.22
H -0.46 -1.03 -0.29
B -0.76 1.38 -1.68
F -2.06 1.38 -0.63
F -0.67 2.64 -2.10
F -0.94 0.42 -2.58

16
product, 57 kJ/mol relative to the reactant
C -0.99 1.56 0.45
N -0.30 0.85 -0.58
C -0.09 -0.54 -0.35
O 0.97 -0.66 0.63
C 1.13 -1.89 1.13
F 0.06 -2.31 1.81
F 1.37 -2.80 0.18
F 2.16 -1.87 1.96
H -0.61 1.26 1.43
H -0.89 2.62 0.30
H 0.23 -1.03 -1.27
H -0.98 -1.01 0.05
B 0.13 1.48 -1.76
F -2.34 1.24 0.43
F -0.08 2.77 -1.96
F 0.75 0.80 -2.71

Changing bonds at start, saddle and product (Å; atoms numbered as listed): B13-F14 1.36, 1.67, 3.31; C1-F14 3.41, 1.73, 1.39


COC(=O)[SiH](Br)CNO → C=N.COC(=O)[SiH](O)Br

17
reactant, positions in Å
C 1.59 2.81 0.68
O 0.88 1.66 0.18
C 1.37 0.47 0.57
O 2.32 0.36 1.32
Si 0.41 -0.99 -0.19
Br 0.95 -1.08 -2.33
C -1.43 -0.63 -0.08
N -2.28 -1.49 -0.91
O -1.80 -2.83 -0.73
H 1.08 3.67 0.26
H 1.56 2.83 1.76
H 2.62 2.77 0.35
H 0.89 -2.20 0.48
H -1.59 0.40 -0.39
H -1.75 -0.72 0.96
H -2.04 -1.29 -1.88
H -2.58 -3.31 -0.45

17
transition state, 119 kJ/mol above the reactant
C 1.44 2.52 0.80
O 0.69 1.45 0.21
C 1.11 0.21 0.54
O 2.02 0.02 1.31
Si 0.17 -1.26 -0.35
Br 1.04 -1.01 -2.38
C -1.58 -0.19 -0.26
N -2.40 -1.22 -0.63
O -1.08 -2.50 -0.89
H 0.99 3.43 0.43
H 1.38 2.46 1.88
H 2.49 2.45 0.50
H 0.84 -2.28 0.48
H -1.38 0.61 -0.97
H -1.72 0.13 0.77
H -2.55 -1.23 -1.64
H -1.26 -3.17 -0.21

17
product, -247 kJ/mol relative to the reactant
C 0.94 1.61 1.82
O 0.60 0.58 0.88
C 1.43 -0.49 0.90
O 2.38 -0.56 1.64
Si 0.98 -1.83 -0.37
Br 1.72 -1.02 -2.30
C -1.94 0.96 -1.43
N -2.23 -0.27 -1.53
O -0.59 -2.16 -0.42
H 0.16 2.36 1.73
H 0.97 1.21 2.83
H 1.91 2.04 1.58
H 1.74 -3.03 -0.04
H -2.50 1.75 -1.94
H -1.10 1.25 -0.82
H -3.03 -0.43 -2.13
H -1.22 -1.51 -0.80

Bond lengths, start to saddle to product (Å; atoms in order): Si5-C7 1.88, 2.06, 4.18; N8-O9 1.44, 1.85, 2.74; Si5-O9 2.93, 1.85, 1.60


C#CN1COC(C)(Cl)OC1 → C#CN1COC(=C)OC1.Cl (loss of hydrogen chloride)

18
reactant, positions in Å
C -2.94 -0.80 -2.19
C -2.02 -0.38 -1.53
N -1.00 0.09 -0.79
C -1.18 -0.03 0.65
O -0.13 0.66 1.29
C 1.14 0.27 0.91
C 2.16 1.20 1.54
Cl 1.42 -1.46 1.51
O 1.30 0.29 -0.47
C 0.31 -0.42 -1.18
H -3.76 -1.12 -2.78
H -1.17 -1.08 0.97
H -2.10 0.46 0.94
H 2.73 1.67 0.75
H 2.82 0.66 2.20
H 1.63 1.96 2.11
H 0.41 -1.49 -0.97
H 0.48 -0.22 -2.23

18
transition state, 123 kJ/mol above the reactant
C -2.96 -0.85 -2.19
C -2.04 -0.40 -1.54
N -1.02 0.11 -0.82
C -1.17 0.07 0.62
O -0.18 0.94 1.19
C 1.02 0.95 0.67
C 2.11 1.19 1.50
Cl 1.66 -1.73 1.76
O 1.24 0.57 -0.56
C 0.30 -0.31 -1.19
H -3.76 -1.22 -2.76
H -0.98 -0.92 1.03
H -2.13 0.46 0.91
H 3.05 1.39 1.02
H 2.07 -0.13 1.75
H 1.89 1.69 2.44
H 0.54 -1.32 -0.83
H 0.44 -0.21 -2.26

18
product, 80 kJ/mol relative to the reactant
C -2.89 -0.98 -2.10
C -2.01 -0.40 -1.52
N -1.04 0.27 -0.86
C -1.16 0.28 0.58
O -0.23 1.21 1.11
C 1.05 1.06 0.67
C 2.09 1.24 1.48
Cl 1.64 -2.23 1.86
O 1.21 0.84 -0.66
C 0.32 -0.10 -1.23
H -3.67 -1.46 -2.64
H -0.96 -0.71 1.01
H -2.15 0.63 0.87
H 3.09 1.21 1.07
H 1.86 -0.96 1.76
H 1.92 1.51 2.51
H 0.57 -1.10 -0.86
H 0.44 -0.04 -2.30

Bond lengths, start to saddle to product (Å; atoms in order): C6-Cl8 1.85, 2.97, 3.56; C7-H15 1.08, 1.34, 2.23; Cl8-H15 2.63, 1.66, 1.29